Easiest reactions found, calculated (gas phase, no zero-point energy; products apart; closed-shell steps only)

reaction, barrier, reaction energy (kcal/mol)
C=CC(C)(CC)C(S)S>>C/C=C(\C)CC.S=CS  38 ± 1  +13 ± 1
C=CC(C)(CC)C(S)S>>C=CC(C)(C=S)CC.S  44 ± 1  +18 ± 1
C=CC(C)(CC)C(S)S>>C=CC(C)CC.S=CS  76 ± 1  +16 ± 1
CC(C)(C)C1C=CCCC1>>C1=CCCCC1.C=C(C)C  64 ± 1  +22 ± 1
CC(C)(C)C1C=CCCC1>>C=CC(/C=C\C)C(C)(C)C  94 ± 2  +21 ± 1
CC(C)(C)C1C=CCCC1>>CC/C=C\C=C\C(C)(C)C  97 ± 2  +15 ± 1
CC(C)(C)C1C=CCCC1>>C=C/C=C(\CC)C(C)(C)C  98 ± 2  +17 ± 1
CC(C)(C)C1C=CCCC1>>CC1(C)C[C@@H]2CCC[C@H]1C2  108 ± 1  -12 ± 1
C[C@@H]1C[C@@](C)(Cl)NO1>>CC1=NOC(C)C1.Cl  20 ± 1  +3 ± 1
C[C@@H]1C[C@@](C)(Cl)NO1>>C=C1CC(C)ON1.Cl  71 ± 1  +21 ± 1
C[C@@H]1C[C@@](C)(Cl)NO1>>C/C=C/C(C)(Cl)NO  82 ± 1  +10 ± 1
CC(Cl)(N=C=O)/C(Br)=N\O>>Cc1nc(=O)onc1Br.Cl  36 ± 1  +2 ± 1
CC(Cl)(N=C=O)/C(Br)=N\O>>C/C(Cl)=C(/Br)N=O.N=C=O  50 ± 1  +30 ± 1
CC(Cl)(N=C=O)/C(Br)=N\O>>C/C(Cl)=C(\Br)N=O.N=C=O  52 ± 1  +24 ± 1